[1,3] hydrogen shift, calculated (gas phase, electronic energies; closed-shell steps only; machine-learned potential)

(reaction energy; kJ/mol)
C=C(C)CCN=O → C=C(C)C/C=N/O: -69 ± 2
CCC/C(S)=C(/C)P → CCCC(S)C(C)=P: 7 ± 2
O=[N+]([O-])COP(=O)([O-])O → O=P([O-])(O)O/C=[N+](\[O-])O: 62 ± 3
CC(=O)OCC(N=O)c1ccco1 → CC(=O)OC/C(=N\O)c1ccco1: -70 ± 4
CC(=O)CCCN=O → C=C(O)CCCN=O: 50 ± 2
CC(=O)NCSC(Br)=C=S → C/C(O)=N\CSC(Br)=C=S: 55 ± 3
CN=C=C(NC)C(C)F → C/N=C(/C=N/C)C(C)F: -61 ± 3
COC(=O)CC(N=O)SC → CO/C(O)=C\C(N=O)SC: 113 ± 3
COCC(=O)/C=C(/[O-])CCN → CO/C=C(\[O-])CC(=O)CCN: 67 ± 3
CC1=C(C(C)C)C(=S)CC1 → CC1=C(C(C)C)C(S)=CC1: 36 ± 3
CBC=O → C/B=C/O: 107 ± 1
O=C(C=S)CO → O/C=C(/O)C=S: -1 ± 2
NC(=O)COP(=O)([O-])O → N=C(O)COP(=O)([O-])O: 73 ± 3
CCCC(Cc1ccccc1)N=O → CCC/C(Cc1ccccc1)=N/O: -73 ± 4
Nc1ccc(CC(S)N=O)cc1 → N=C1C=CC(CC(S)N=O)=CC1: 118 ± 4